Computed reactions, easiest found (electronic energies, gas phase; closed-shell steps only)

**CC(=O)CCC(=O)CCF**
1. CC1(O)CC=C(CCF)O1; activation energy 44 ± 1 kcal/mol; energy change +7 ± 1 kcal/mol
2. CC1=CCC(O)(CCF)O1; activation energy 45 ± 1 kcal/mol; energy change +6 ± 1 kcal/mol
3. C=C1CCC(O)(CCF)O1; activation energy 49 ± 1 kcal/mol; energy change +7 ± 1 kcal/mol
4. CC(=O)CC/C(O)=C/CF; activation energy 68 ± 1 kcal/mol; energy change +9 ± 1 kcal/mol
5. C=C(O)CCC(=O)CCF; activation energy 71 ± 1 kcal/mol; energy change +12 ± 1 kcal/mol
6. O=C1CCC(O)(CCF)C1; activation energy 87 ± 1 kcal/mol; energy change -2 ± 1 kcal/mol

---

**Nc1ccc(CC(=O)C[SiH3])cc1**
1. NC1=CCC2=CC1[SiH2]CC(=O)C2; activation energy 57 ± 1 kcal/mol; energy change +25 ± 1 kcal/mol
2. N=C1C=CC(CC(=O)C[SiH3])=CC1; activation energy 83 ± 1 kcal/mol; energy change +28 ± 1 kcal/mol

---

**N#CC(=O)SO**
1. N#CSC(=O)O; activation energy 44 ± 1 kcal/mol; energy change -24 ± 1 kcal/mol
2. O=C=C=NSO; activation energy 63 ± 1 kcal/mol; energy change +45 ± 1 kcal/mol
3. O=C1S/C1=N\O; activation energy 84 ± 2 kcal/mol; energy change +41 ± 1 kcal/mol